Calculated reactions (gas phase, no zero-point energy; relative to separate molecules; closed-shell steps only)

{"reactant": "C/C=C(\\C)CBN", "reactions_kcal_mol": [{"product": "CCC1(C)CB1N", "barrier": 50.9, "error": 0.5}, {"product": "B=N.CC=C(C)C", "barrier": 81.5, "error": 0.5}, {"product": "C[C@H]1CBN[C@@H]1C", "barrier": 85.4, "error": 0.5}]}

{"reactant": "CC[C@]1(C)CC=N[C@@H](S)C1=O", "reactions_kcal_mol": [{"product": "CC[C@]1(C)CC=[NH+][C@@H]([S-])C1=O", "barrier": 31.4, "error": 0.8, "type": "[1,3] hydrogen shift"}, {"product": "CC[C@]1(C)CC=N[C@]1(S)C=O", "barrier": 111.0, "error": 0.8}]}

{"reactant": "C=C=CN(C)S.S=C1NO1", "reactions_kcal_mol": [{"product": "C=C1NC(=O)SC1N(C)S", "barrier": -1.8, "error": 0.7}, {"product": "CN(S)C#CCC1(S)NO1", "barrier": 34.2, "error": 0.7, "type": "addition"}]}

{"reactant": "CCOCCBr.N=C=C(O)Br", "reactions_kcal_mol": [{"product": "CCOCCBr.N#CC(O)Br", "barrier": 29.0, "error": 0.8, "type": "hydrogen shift, carried by another molecule"}]}

{"reactant": "C=C1CC[C@H](F)[C@@H]1NC", "reactions_kcal_mol": [{"product": "C=N.CC1=CC(F)CC1", "barrier": 58.7, "error": 0.6}, {"product": "C=C(/C=N/C)CCCF", "barrier": 103.8, "error": 0.6}]}

{"reactant": "C=CPC(OC)OC", "reactions_kcal_mol": [{"product": "C=C/P=C\\OC.CO", "barrier": 51.6, "error": 0.6, "type": "loss of methanol"}, {"product": "COC(OC)P1CC1", "barrier": 53.4, "error": 2.1}, {"product": "C=C[PH](=COC)OC", "barrier": 59.6, "error": 0.6, "type": "[1,2] shift of a group"}, {"product": "C/C=P/C(OC)OC", "barrier": 60.5, "error": 0.6, "type": "[1,3] hydrogen shift"}, {"product": "C/C=P\\C(OC)OC", "barrier": 71.2, "error": 0.6, "type": "[1,3] hydrogen shift"}, {"product": "C=CPC=O.COC", "barrier": 74.1, "error": 0.6}]}

{"reactant": "NC(=O)C(O)(F)Cl", "reactions_kcal_mol": [{"product": "N[C]O.O=C(F)Cl", "barrier": 43.5, "error": 0.5}, {"product": "F.NC(=O)C(=O)Cl", "barrier": 48.3, "error": 0.5, "type": "loss of hydrogen fluoride"}, {"product": "N=C(O)C(O)(F)Cl", "barrier": 52.0, "error": 0.5, "type": "[1,3] hydrogen shift"}]}

{"reactant": "CCC/C=C\\N.N=C1ONCS1", "reactions_kcal_mol": [{"product": "CCC[C@H](C=N)[C@]1(N)ONCS1", "barrier": 42.5, "error": 0.8, "type": "addition"}]}

{"reactant": "C=C(N)C(SC)=C1COC1", "reactions_kcal_mol": [{"product": "C=C(N)/C(=[S+]\\C)C(=C)C[O-]", "barrier": 46.5, "error": 2.1, "type": "ring opening"}, {"product": "CSC1=C(N)CCC1C=O", "barrier": 48.4, "error": 0.7}, {"product": "CSC1=C(N)C[C@H]2OC[C@@H]12", "barrier": 66.5, "error": 0.7}, {"product": "C.C=C(N)C(=S)C1=COC1", "barrier": 68.5, "error": 0.7, "type": "loss of methane"}]}

{"reactant": "C=NC1OCCC=C1C", "reactions_kcal_mol": [{"product": "CN1[C@H]2OCC=C[C@]21C", "barrier": 47.4, "error": 0.6}, {"product": "C#N.CC1=COCCC1", "barrier": 48.4, "error": 0.6, "type": "loss of hydrogen cyanide"}, {"product": "C/N=C/C(C)=C\\CC=O", "barrier": 62.4, "error": 0.6}, {"product": "C=N/C=C(\\C)CCC=O", "barrier": 69.8, "error": 0.6}, {"product": "C=NC(=O)/C(C)=C\\CC", "barrier": 94.0, "error": 2.1}, {"product": "CC1=CC[C@H]2CN[C@@H]1O2", "barrier": 105.9, "error": 0.6}]}

{"reactant": "CCCOC(C)/C(N)=C\\N", "reactions_kcal_mol": [{"product": "C/C=C(\\N)CN.CCC=O", "barrier": 51.0, "error": 0.7}, {"product": "C/C=C(/N)CN.CCC=O", "barrier": 53.1, "error": 0.8}, {"product": "C.CCCO/C=C(\\N)C=N", "barrier": 68.1, "error": 0.7, "type": "loss of methane"}, {"product": "CCCO[C@H](C)[C@@H](N)C=N", "barrier": 73.2, "error": 0.7}, {"product": "C=CC.CC(O)/C(N)=C\\N", "barrier": 74.6, "error": 0.7, "type": "loss of propene"}, {"product": "CCCO[C@H](C)[C@H](N)C=N", "barrier": 91.2, "error": 0.7, "type": "[1,3] hydrogen shift"}, {"product": "C[CH-][OH+]CCC.N=C=CN", "barrier": 104.2, "error": 0.7}]}

{"reactant": "CCBN(C)C", "reactions_kcal_mol": [{"product": "BN(C)C.C=C", "barrier": 55.0, "error": 0.4, "type": "loss of ethylene"}, {"product": "CB(C)N(C)C", "barrier": 78.0, "error": 0.5}]}